[1,3] shift of a group: 10 computed examples (electronic energies, gas phase; closed-shell steps only)

(reaction energy, barrier; kcal/mol)
C/C=C1/ON(F)C1=C=S → C/C=C1/ON=C1C(F)=S: -56.2 ± 0.6, 22.4 ± 0.7
CC1=CN(S)CC1 → CC1(S)C=NCC1: -15.6 ± 0.5, 41.6 ± 2.1
CC(C)C1(C)CC1=C=S → C=C1C(=S)C1(C)C(C)C: 8.5 ± 0.6, 45.2 ± 2.1
NC1=C(Br)CCO1 → NC(=O)C1(Br)CC1: -10.2 ± 0.5, 48.4 ± 2.1
O=C=NC(F)CO → O=C(F)/N=C/CO: 5.3 ± 0.5, 50.2 ± 0.5
C[BH2-][N+]#CB(O)O → BN=C(C)B(O)O: -12.2 ± 0.5, 64.0 ± 0.6
C=C1NSC(=O)O1 → O=C1CC(=O)SN1: -19.8 ± 0.5, 65.0 ± 0.5
C=C(OC(Br)OC)C(C)=O → COC(Br)CC(=O)C(C)=O: -17.2 ± 0.7, 65.0 ± 0.7
C=NC(=S)C#N → N#CCN=C=S: -19.2 ± 0.4, 65.5 ± 0.4
N#C/C(Cl)=C(\O)F → OC(F)=C=C=NCl: 56.8 ± 0.5, 90.1 ± 2.1